Computed reactions and barriers (gas phase, electronic energies; products apart; machine-learned potential, ±1.1 kcal/mol)

Nc1ccc([CH:3]2[CH2:1][N:2]2[O:4]C(F)(F)F)cc1>>Nc1ccc(/[CH:3]=[N:2]\[CH2:1][O:4]C(F)(F)F)cc1
broken C1-C3, N2-O4; formed C1-O4
activation energy 35.4 kcal/mol; reaction energy -41.2 kcal/mol

Nc1ccc([CH:2]2C[N:1]2[O:3]C(F)(F)F)cc1>>FC(F)(F)[OH:3].Nc1ccc([C:2]2=[N:1]C2)cc1
broken N1-O3, C2-H4; formed O3-H4
activation energy 59.4 kcal/mol; reaction energy -17.9 kcal/mol

Nc1ccc([CH:3]2[CH2:1][N:2]2OC(F)(F)F)[cH:4]c1>>NC1=C[CH2:4]/C(=[CH:3]\[CH:1]=[N:2]\OC(F)(F)F)C=C1
broken C1-H5, N2-C3; formed C4-H5
activation energy 60.4 kcal/mol; reaction energy 4.8 kcal/mol

Nc1ccc(C2[CH2:1][N:2]2[O:3]C(F)(F)F)cc1>>FC(F)(F)[OH:3].Nc1ccc(C2[CH:1]=[N:2]2)cc1
broken C1-H4, N2-O3; formed O3-H4
activation energy 62.1 kcal/mol; reaction energy -11.2 kcal/mol